Computed reactions, easiest found (gas phase, electronic energies; products apart; machine-learned potential)

{
  "reactant": "CCC1(CBr)N=CCN1",
  "reactions_kj_mol": [
    {
      "product": "C#N.[CH2-]/[NH+]=C(\\CC)CBr",
      "barrier": 227,
      "reaction_energy": 213,
      "error": 3,
      "type": "retro-[3+2] cycloaddition"
    },
    {
      "product": "CC/C(CBr)=N\\CC=N",
      "barrier": 247,
      "reaction_energy": 62,
      "error": 3
    },
    {
      "product": "CC/C(CBr)=N/CC=N",
      "barrier": 266,
      "reaction_energy": 63,
      "error": 3
    },
    {
      "product": "BrCC1=NCCN1.C=C",
      "barrier": 267,
      "reaction_energy": 90,
      "error": 3,
      "type": "loss of ethylene"
    },
    {
      "product": "CC/C(=C/Br)NCC=N",
      "barrier": 285,
      "reaction_energy": 76,
      "error": 3
    },
    {
      "product": "C/C=C(CBr)/N=C\\CN",
      "barrier": 304,
      "reaction_energy": 78,
      "error": 3
    },
    {
      "product": "C=NC(CC)(CBr)N=C",
      "barrier": 359,
      "reaction_energy": 100,
      "error": 9
    },
    {
      "product": "BrCC1=NCC=N1.CC",
      "barrier": 434,
      "reaction_energy": 54,
      "error": 3,
      "type": "loss of ethane"
    }
  ]
}